Computed activation energies (gas phase, no zero-point energy; relative to separate molecules; closed-shell steps only)

Reactions of CCC1[SiH2]CC=C1CC=O

| product | barrier (kcal/mol) | kind |
|---|---|---|
| C=C.O=CCC1=C[SiH2]CC1 | 58.1 ± 0.7 | loss of ethylene |
| CC[C@@H]1[SiH2]C=C[C@]12C[C@@H]2O | 63.5 ± 0.7 |  |
| CCC1[SiH2]CC/C1=C\C=O | 63.7 ± 0.7 |  |
| CCC1[SiH2]CC=C1/C=C/O | 66.2 ± 0.7 | [1,3] hydrogen shift |
| CC[C@@H]1[SiH2]C[C@@H]2OCC=C21 | 67.1 ± 0.7 |  |
| C=C/C(CC=O)=C(\[SiH3])CC | 81.9 ± 0.7 |  |

Reactions of CN.FC(F)(F)c1ccc(C2CO2)cc1

| product | barrier (kcal/mol) | kind |
|---|---|---|
| CNCC(O)c1ccc(C(F)(F)F)cc1 | 47.2 ± 1.1 |  |
| CN[C@@H]1C=C([C@H]2CO2)C=C[C@H]1C(F)(F)F | 57.4 ± 1.1 | addition |
| CN[C@@H]1C=C([C@@H]2CO2)C=C[C@H]1C(F)(F)F | 57.6 ± 1.1 | addition |

Reactions of CO/C(=C(\C)CO)C1(O)CC1

| product | barrier (kcal/mol) | kind |
|---|---|---|
| C/C=C(O)\C(OC)=C(\C)CO | 60.8 ± 0.5 |  |
| CO[C@@H]1C(=O)CC[C@@]1(C)CO | 86.6 ± 2.2 |  |

Reactions of N#CCC1CO1.c1ccncc1

| product | barrier (kcal/mol) | kind |
|---|---|---|
| C1=C[C@@H]2C=N[C@H]1N=C2C[C@H]1CO1 | 41.2 ± 0.9 | [4+2] cycloaddition |
| C1=C[C@@H]2N=C[C@H]1N=C2C[C@@H]1CO1 | 41.7 ± 0.8 | [4+2] cycloaddition |
| C1=C[C@@H]2N=C[C@H]1N=C2C[C@H]1CO1 | 42.4 ± 0.8 | [4+2] cycloaddition |
| C(=C[C@@H]1CO1)=N[C@H]1C=NC=CC1 | 64.4 ± 0.8 | addition |
| N#CCC1(C2C=CNC=C2)CO1 | 79.2 ± 0.9 | addition |

Reactions of CC(O)OOF

| product | barrier (kcal/mol) | kind |
|---|---|---|
| C/C(O)=[O+]\[O-].F | 32.4 ± 2.0 | loss of hydrogen fluoride |
| CC(=O)O.OF | 41.5 ± 0.4 | loss of acetic acid |
| CC=O.OOF | 48.6 ± 0.5 | loss of acetaldehyde |

Reactions of FB(F)F.FC(F)C1CO1

| product | barrier (kcal/mol) | kind |
|---|---|---|
| C=[O+]C(C(F)F)[B-](F)(F)F | 52.5 ± 0.7 |  |
| FC(F)[C@@H]1[OH+][C@H]1[B-](F)(F)F | 62.8 ± 0.7 | addition |
| F.FB(F)C1(C(F)F)CO1 | 63.4 ± 0.7 |  |
| F.FB(F)C(F)(F)C1CO1 | 75.7 ± 0.7 |  |

Reactions of C1CO1.CN=[N+]=[N-]

| product | barrier (kcal/mol) | kind |
|---|---|---|
| C=N/N=N/C.C=O | 48.2 ± 0.5 |  |
| CN(CC[O-])[N+]#N | 58.6 ± 0.5 |  |
| CN1COCN=N1 | 61.2 ± 0.6 |  |
| CN1COC[N+]1=[N-] | 85.1 ± 0.5 |  |

Reactions of CC(=O)O.NCC1CO1

| product | barrier (kcal/mol) | kind |
|---|---|---|
| CC(O)(O)NCC1CO1 | 37.0 ± 0.6 | addition |
| CC(=O)NCC1CO1.O | 39.3 ± 0.6 |  |
| CC(=O)O.N=CCCO | 41.7 ± 0.7 |  |
| C[C@@]1(O)OC[C@@H](CN)O1 | 55.5 ± 0.7 |  |
| C.O=C(O)NCC1CO1 | 77.1 ± 0.6 |  |